Lowest calculated barriers found (electronic energies, gas phase; products apart; from a machine-learned potential, ±0.03 eV)

reaction, barrier, reaction energy (eV)
O=c1o[nH]occn1[SiH3] >> N=O.O=C=N/C=C\O[SiH3]  1.99  0.09
O=c1o[nH]occn1[SiH3] >> N=O.O=CC1C(=O)N1[SiH3]  2.33  1.52